Calculated reactions and barriers (gas phase, electronic energies; reactants and products apart; from a machine-learned potential)

C(=[CH2:3])[OH:4].CC(C)(C)C[C:1](F)=[O:2] → CC(C)(C)C[C:1](F)([OH:2])[CH2:3]C=[O:4] (addition): broken O4-H5; formed C1-C3, O2-H5; barrier 109 ± 3 kJ/mol, reaction energy -49 ± 3 kJ/mol

C=C[OH:3].CC(C)(C)C[C:1](F)=[O:2] → C=C[O:3][C:1](F)(CC(C)(C)C)[OH:2] (addition): broken O3-H4; formed C1-O3, O2-H4; barrier 172 ± 3 kJ/mol, reaction energy -11 ± 3 kJ/mol

C(=[CH2:3])[OH:4].CC(C)(C)C[C:1](F)=[O:2] → CC(C)(C)C[CH:1](F)[O:2][CH2:3]C=[O:4] (addition): broken O4-H5; formed C1-H5, O2-C3; barrier 257 ± 3 kJ/mol, reaction energy 8 ± 3 kJ/mol

C=C[OH:4].CC(C)(C)[CH2:1][C:2](F)=[O:3] → C=C[O:4][CH2:1]C(C)(C)C.F[C:2][OH:3] (exchange): broken C1-C2, O4-H5; formed C1-O4, O3-H5; barrier 434 ± 3 kJ/mol, reaction energy 245 ± 3 kJ/mol


FC([CH2:1]C(F)(F)F)=[O:2].[CH2:3]=[PH:4] → F/C(=[CH:1]\C(F)(F)F)[O:2][PH:4][CH3:3] (addition): broken C1-H5; formed O2-P4, H5-C3; barrier 120 ± 3 kJ/mol, reaction energy -45 ± 3 kJ/mol

O=[C:1](CC(F)(F)F)[F:2].[CH2:3]=[PH:4] → O=[C:1](CC(F)(F)F)[CH2:3][PH:4][F:2] (two become one): broken C1-F2; formed C1-C3, F2-P4; barrier 153 ± 3 kJ/mol, reaction energy -148 ± 3 kJ/mol

FC(F)(F)C[C:1](F)=[O:2].[CH2:3]=[PH:4] → FC(F)(F)C[C:1]1(F)[O:2][PH:4][CH2:3]1 ([2+2] cycloaddition): formed C1-C3, O2-P4; barrier 168 ± 3 kJ/mol, reaction energy -88 ± 3 kJ/mol

FC([CH2:1]C(F)(F)F)=[O:2].[CH2:3]=[PH:4] → F/C(=[CH:1]\C(F)(F)F)[O:2][CH2:3][PH2:4] (addition): broken C1-H5; formed O2-C3, H5-P4; barrier 172 ± 3 kJ/mol, reaction energy 44 ± 3 kJ/mol

C=[PH:3].FC(F)(F)C[C:1](F)=[O:2] → C=[P:3][O:2][CH:1](F)CC(F)(F)F (addition): broken P3-H4; formed C1-H4, O2-P3; barrier 191 ± 3 kJ/mol, reaction energy -80 ± 3 kJ/mol

C=[PH:3].O=[C:1](CC(F)(F)F)[F:2] → C=[P:3][F:2].O=[CH:1]CC(F)(F)F (exchange): broken C1-F2, P3-H4; formed C1-H4, F2-P3; barrier 210 ± 3 kJ/mol, reaction energy -48 ± 3 kJ/mol


CC(=O)[C:2]#C/C=N\[CH3:1] → CC(=O)[CH:2]=C=CN=[CH2:1] ([1,5] hydrogen shift): broken C1-H3; formed C2-H3; barrier 179 ± 2 kJ/mol, reaction energy -12 ± 2 kJ/mol

CC(=O)C#C/C=[N:2]\[CH3:1] → CC([O-])=C=C=C[NH+:2]=[CH2:1] ([1,2] hydrogen shift): broken C1-H3; formed N2-H3; barrier 268 ± 2 kJ/mol, reaction energy 81 ± 2 kJ/mol

CC(=O)[C:3]#C/C=[N:2]\[CH3:1] → CC(=O)[C:3]1=C=C[NH:2][CH2:1]1 (rearrangement): broken C1-H4; formed C1-C3, N2-H4; barrier 372 ± 2 kJ/mol, reaction energy 41 ± 2 kJ/mol


COc1ccc(C[C:1](F)=[O:2])cc1.N[NH2:3] → COc1ccc(C[C:1](F)([OH:2])[NH:3]N)cc1 (addition): broken N3-H4; formed C1-N3, O2-H4; barrier 125 ± 4 kJ/mol, reaction energy -52 ± 4 kJ/mol


CC(=O)NC[C:1](F)=[O:2].C[OH:3] → CC(=O)NC[C:1](F)([OH:2])[O:3]C (addition): broken O3-H4; formed C1-O3, O2-H4; barrier 142 ± 3 kJ/mol, reaction energy -57 ± 3 kJ/mol

C[C:1](NCC(=O)F)=[O:2].C[OH:3] → C[C:1](NCC(=O)F)([OH:2])[O:3]C (addition): broken O3-H4; formed C1-O3, O2-H4; barrier 170 ± 3 kJ/mol, reaction energy 13 ± 3 kJ/mol

CC(=O)N[CH2:1]C(F)=[O:2].CO → CC(=O)N/[CH:1]=C(\F)[OH:2].CO (hydrogen shift, carried by another molecule): broken C1-H3; formed O2-H3; barrier 202 ± 3 kJ/mol, reaction energy 102 ± 3 kJ/mol

CC(=O)N[CH2:1][C:2](=O)F.C[OH:3] → CC(=O)N[CH3:1].C[O:3][C:2](=O)F (exchange): broken C1-C2, O3-H4; formed C1-H4, C2-O3; barrier 308 ± 3 kJ/mol, reaction energy -22 ± 3 kJ/mol

C[C:1](NCC(=O)F)=[O:2].O[CH3:3] → C[C:1](NCC(=O)F)([OH:2])[CH2:3]O (addition): broken C3-H4; formed C1-C3, O2-H4; barrier 329 ± 3 kJ/mol, reaction energy -4 ± 3 kJ/mol


C=CC[CH:1]([OH:2])[Cl:3] → C=CC[CH:1]=[O:2].[ClH:3] (loss of hydrogen chloride): broken C1-Cl3, O2-H4; formed Cl3-H4; barrier 150 ± 2 kJ/mol, reaction energy 55 ± 2 kJ/mol

Cl[CH:1]([OH:2])[CH2:3]C=[CH2:4] → C(=[CH2:3])[CH3:4].Cl[CH:1]=[O:2] (loss of propene): broken C1-C3, O2-H5; formed C4-H5; barrier 178 ± 2 kJ/mol, reaction energy 54 ± 2 kJ/mol

C=C[CH2:3][CH:1](O)[Cl:2] → C=C/[CH:3]=[CH:1]\O.[ClH:2] (loss of hydrogen chloride): broken C1-Cl2, C3-H4; formed Cl2-H4; barrier 191 ± 2 kJ/mol, reaction energy 69 ± 2 kJ/mol

C=C[CH2:3][CH:1](O)[Cl:2] → C=C/[CH:3]=[CH:1]/O.[ClH:2] (loss of hydrogen chloride): broken C1-Cl2, C3-H4; formed Cl2-H4; barrier 196 ± 2 kJ/mol, reaction energy 67 ± 2 kJ/mol

C=[CH:4][CH2:3][CH:1](O)[Cl:2] → C=[CH:4][CH:1](O)[CH2:3][Cl:2] (rearrangement): broken C1-Cl2, C3-C4; formed C1-C4, Cl2-C3; barrier 304 ± 2 kJ/mol, reaction energy 15 ± 2 kJ/mol


CO/[CH:4]=C/C=[CH2:3].O=C(F)CC[C:1]#[N:2] → CO[CH:4]1C=C[CH2:3][N:2]=[C:1]1CCC(=O)F ([4+2] cycloaddition): formed C1-C4, N2-C3; barrier 137 ± 4 kJ/mol, reaction energy -83 ± 4 kJ/mol


CC(/C(=C\[NH2:2])CN)=[O:1] → C/C(=C(/C=[NH:2])CN)[OH:1] ([1,5] hydrogen shift): broken N2-H3; formed O1-H3; barrier 41 ± 2 kJ/mol, reaction energy 30 ± 2 kJ/mol

CC(/C(=C\[NH2:2])C[NH2:3])=[O:1] → C/C(=C(\C=[NH:2])C[NH2:3])[OH:1] (rearrangement): broken N2-H4, N3-H5; formed O1-H5, N3-H4; barrier 297 ± 3 kJ/mol, reaction energy 56 ± 2 kJ/mol

NC/C(=C/[NH2:3])[C:2](=O)[CH3:1] → NCC(C=[NH:3])=[C:2]=O.[CH4:1] (loss of methane): broken C1-C2, N3-H4; formed C1-H4; barrier 305 ± 2 kJ/mol, reaction energy 130 ± 2 kJ/mol